Isomers by computed energy, kcal/mol (electronic energies, gas phase; best shapes found; from a machine-learned potential, ±0.6 kcal/mol)

C=C(C)C(=C=O)C=N  0.0
C=C1CNCC1=C=O  0.8
C=C(C=N)C(=C)C=O  2.2
C=NCC(=C)C=C=O  12.5
O=C1CC2=C1CNC2  12.6
C=CC(=C=O)CN=C  13.6
C=NCC(C)=C=C=O  24.9
CC12CN1CC2=C=O  33.0